Computed reactions, easiest found (gas phase, no zero-point energy)

reaction, barrier, reaction energy (eV)
CC[C@H](C)[C@@]1(C)NS1 >> C=C(NS)C(C)CC  2.20 ± 0.02  +0.06 ± 0.02
CC[C@H](C)[C@@]1(C)NS1 >> CCC(C)/C(C)=N/S  2.40 ± 0.09  -0.33 ± 0.02
CC[C@H](C)[C@@]1(C)NS1 >> CC/C(C)=C(/C)SN  3.70 ± 0.02  -0.17 ± 0.02
CC[C@]1(C)O[C@]1(C)N >> CCC(C)(N)C(C)=O  2.38 ± 0.02  -0.71 ± 0.02
CC[C@]1(C)O[C@]1(C)N >> CCC(C)(O)C(C)=N  2.41 ± 0.02  -0.49 ± 0.02
CC[C@]1(C)O[C@]1(C)N >> C=C(CC)C(C)(N)O  2.59 ± 0.02  -0.23 ± 0.02
CC[C@]1(C)O[C@]1(C)N >> CC(N)(O)C1(C)CC1  2.76 ± 0.02  -0.06 ± 0.02
CC[C@]1(C)O[C@]1(C)N >> C=C(C)C(C)(N)OC  4.28 ± 0.03  +0.17 ± 0.02